Lowest calculated barriers found (gas phase, no zero-point energy; relative to separate molecules; products apart, ions in contact; closed-shell steps only)

CS(=O)(=O)CC(=O)C=S(C)(=O)[O-]

| product | reaction energy (kcal/mol) | barrier (kcal/mol) |
|---|---|---|
| CS(=O)(=O)/C=C(/O)C=S(C)(=O)[O-] | 10.1 ± 0.8 | 46.2 ± 0.9 |
| CS(=O)(=O)/C=C(\O)C=S(C)(=O)[O-] | 11.7 ± 0.9 | 46.4 ± 0.8 |
| CS(=O)(=O)CC(O)=C=S(C)(=O)[O-] | 33.0 ± 0.9 | 59.1 ± 0.9 |
| C=S(=O)([O-])/C=C(/O)CS(C)(=O)=O | 35.4 ± 0.8 | 72.5 ± 0.8 |

C1=CCC=CC1.CN(C=N)CS

| product | reaction energy (kcal/mol) | barrier (kcal/mol) |
|---|---|---|
| CN(CS)[C@@H]1CC=CC[C@@H]1C=N | -6.2 ± 0.8 | 64.0 ± 0.8 |
| CN(C=N)[C@@H](S)[C@@H]1CC=CCC1 | -20.3 ± 0.8 | 95.9 ± 0.9 |

[BH3-][N+]#CCCC(=O)F

| product | reaction energy (kcal/mol) | barrier (kcal/mol) |
|---|---|---|
| B/N=C1/CCC(F)O1 | -20.6 ± 0.6 | 54.1 ± 0.6 |

BCC(=C)OC(N)(Cl)CC

| product | reaction energy (kcal/mol) | barrier (kcal/mol) |
|---|---|---|
| BCC(=C)OC(=N)CC.Cl | 9.1 ± 0.7 | 17.2 ± 0.7 |
| B[C@@H](C)[C@@](N)(Cl)OC(=C)C | 3.6 ± 0.7 | 42.7 ± 0.7 |
| C/C=C(/Cl)[NH2+][BH2-]CC(C)=O | -27.3 ± 0.7 | 43.2 ± 0.7 |
| BCC(=C)O/C(Cl)=C\C.N | 21.1 ± 0.7 | 78.9 ± 0.7 |

C=C[N+](=O)[O-].F

| product | reaction energy (kcal/mol) | barrier (kcal/mol) |
|---|---|---|
| [O-]/[N+](O)=C/CF | 1.8 ± 0.4 | 28.0 ± 0.5 |
| C=C[N+](=O)O.[F-] | 42.4 ± 0.4 | 43.5 ± 0.4 |
| O=[N+]([O-])CCF | -12.8 ± 0.4 | 50.0 ± 0.4 |
| C=CF.O=NO | 4.4 ± 0.4 | 56.0 ± 0.5 |

[CH2+]c1ccc(CCl)cc1

| product | reaction energy (kcal/mol) | barrier (kcal/mol) |
|---|---|---|
| [CH2+]C1=CC/C(=C\Cl)C=C1 | 28.4 ± 0.6 | 53.6 ± 0.7 |
| ClCC12C=C[C+](C=C1)C2 | 69.0 ± 0.7 | 73.1 ± 0.6 |